Easiest reactions found, calculated (gas phase, electronic energies; reactants and products apart; closed-shell steps only; from a machine-learned potential, ±0.8 kcal/mol)

**C1NO[SiH2]1.C=C1CN1C**

| product | barrier (kcal/mol) | reaction energy (kcal/mol) |
|---|---|---|
| CN1CC12CCNO[SiH2]2 | 44.7 | -53.4 |

---

**CB(N)O.N#CC1O[SiH2]1**

| product | barrier (kcal/mol) | reaction energy (kcal/mol) |
|---|---|---|
| CB(O)NC(=N)C1O[SiH2]1 | 63.3 | -19.4 |

---

**F/N=C(/Cl)SCl.N=CCONO**

| product | barrier (kcal/mol) | reaction energy (kcal/mol) |
|---|---|---|
| Cl.N=CCON(O)/C(=N/F)SCl | 36.0 | -5.0 |

---

**C=C(C#N)CF.CC[SiH]1CC1**

| product | barrier (kcal/mol) | reaction energy (kcal/mol) |
|---|---|---|
| CC[Si]1(N=C=C(C)CF)CC1 | 43.7 | -23.6 |

---

**C=CC(C)(F)Cl.N#CC([SiH3])Br**

| product | barrier (kcal/mol) | reaction energy (kcal/mol) |
|---|---|---|
| C/C(F)=C/C/N=C(\Cl)C([SiH3])Br | 36.5 | -9.2 |
| C[C@@H](N=C=C([SiH3])Br)[C@@](C)(F)Cl | 36.7 | -4.3 |
| CC(F)(Cl)CCN=C=C([SiH3])Br | 37.0 | -2.3 |
| C[C@@H](N=C=C([SiH3])Br)[C@](C)(F)Cl | 40.2 | -4.3 |
| C[C@@H]([C@@](C)(F)Cl)[C@]([SiH3])(Br)C#N | 73.7 | -22.7 |

---

**C=C=C=C[SiH3].O=C=C/C=C\Cl**

| product | barrier (kcal/mol) | reaction energy (kcal/mol) |
|---|---|---|
| O=C1C=CC(Cl)C(=C=C[SiH3])C1 | 22.8 | -58.7 |
| O=C1[C@@H]([SiH3])C#CC[C@@H]1/C=C\Cl | 37.5 | -14.6 |
| C=C=C=C[SiH2]C(=O)/C=C\CCl | 37.7 | -22.5 |
| O=C=C[C@@H]1CC#C[C@@H]([SiH3])[C@@H]1Cl | 38.1 | -9.8 |